Computed barriers for different R in [R]C=C with 1,3-butadiene ([4+2] cycloaddition) (gas phase, no zero-point energy; relative to separate molecules; lowest routes found; ±0.5 kcal/mol)

R = chloro: C=CC=C.C=CCl → ClC1CC=CCC1

| R | barrier (kcal/mol) | reaction energy (kcal/mol) |
|---|---|---|
| 2-furyl | 20.4 | -41.0 |
| chloro | 22.8 | -47.1 |
| dihydroxyboryl | 21.0 | -41.7 |
| dimethylamino | 23.1 | -37.2 |
| ethyl | 23.5 | -43.6 |